Calculated reaction energies (gas phase, no zero-point energy; relative to separate molecules; ±1 kcal/mol)

{
 "reactant": "Br.C[Si](C)(Cl)Cc1ccc(F)cc1",
 "reactions_kcal_mol": [
  {
   "product": "C[Si](C)(Cl)CC1=CC=C(F)C(Br)C1",
   "reaction_energy": 11.3,
   "type": "addition"
  },
  {
   "product": "C[Si](C)(Cl)CC1=CC=C(F)CC1Br",
   "reaction_energy": 10.9,
   "type": "addition"
  },
  {
   "product": "C[Si](C)(Cl)C[C@]1(Br)C=C[C@H](F)C=C1",
   "reaction_energy": 16.1,
   "type": "addition"
  },
  {
   "product": "C[Si](C)(Cl)C[C@@H]1C=CC(F)=C[C@H]1Br",
   "reaction_energy": 15.5,
   "type": "addition"
  }
 ]
}